[1,2] shift of a group, calculated (electronic energies, gas phase; closed-shell steps only; machine-learned potential)

(barrier; kcal/mol)
COC1C=C([O-])C=C(C(C)C)C1=O | COC1([O-])C=CC(=O)C=C1C(C)C | 6 ± 1
C=CC(C)(C)SC(C)Cl | C=CC(C)(C)[S+](Cl)[CH-]C | 45 ± 1
C=C(S)[C@H]1BC[C@H](C)O1 | C=C(S)[BH-]1C=[O+]C(C)C1 | 16 ± 1
C[C@H]1CS[C@]1(Cl)C=O | CC1C[S+](Cl)/C1=C/[O-] | 42 ± 1
CS[C@H]1[C@H]2CC[C@@H]1NO2 | CSC1C2CCC1[NH+]2[O-] | 47 ± 2
CSC(F)CCN(O)P | CSC(F)CCN=[PH2]O | 47 ± 2
COC(C)([O-])/C=C/c1ccc(C)cc1 | COC([CH-]c1ccc(C)cc1)C(C)=O | 12 ± 1
CC1(N=O)C=[C-][NH+]=[SiH]1 | Cc1c[c-][nH+][siH-][n+]1=O | 13 ± 1
CC1=C(C#N)C(F)COC1 | [C-]#[N+]C1=C(C)COCC1F | 60 ± 1
C[C@H]1SS[C@@H]1S | CC1C(S)S1=S | 40 ± 2
CSC1CS/C1=C\CCN | C[S+]1C=C([CH-]CCN)SC1 | 62 ± 2
CN=C=C(Br)P/C(C)=N/C | CN=C=C=[PH](Br)/C(C)=N/C | 50 ± 2